Computed barriers and reaction energies (gas phase, electronic energies; products apart)

C/C=C/[C@@:1]1(C)[O:2][CH2:3][C@@H:4]1C>>C/C=C/[C:1](C)=[CH:4]/C.[O:2]=[CH2:3]
broken C1–O2, C3–C4
energy change +40 ± 2 kJ/mol, Ea = 216 ± 8 kJ/mol

C/C=C/[C@:1]1([CH3:2])[C@@H](C)C[O:3]1>>C/C=C/[C:1](C(C)C[OH:3])=[CH2:2]
broken C1–O3, C2–H4; formed O3–H4
energy change -34 ± 2 kJ/mol, Ea = 247 ± 2 kJ/mol

C/[CH:1]=C/[C@:2]1(C)OC[C@H:3]1[CH3:4]>>C[CH2:1]/C=[C:2](\C)OC[CH:3]=[CH2:4]
broken C2–C3, C4–H5; formed C1–H5
energy change +8 ± 2 kJ/mol, Ea = 270 ± 2 kJ/mol

C/C=C/[C@@:1]1(C)[O:2]C[C@@H:3]1C>>C/C=C/[C:1](C)=[C:3](\C)C[OH:2]
broken C1–O2, C3–H4; formed O2–H4
energy change -33 ± 2 kJ/mol, Ea = 381 ± 2 kJ/mol